[1,4] hydrogen shift: 12 computed examples (gas phase, no zero-point energy; closed-shell steps only)

(barrier; kcal/mol)
- CC(N)(N=O)NN → CC(N)(N[O-])[NH+]=N: 48.0 ± 2.1
- CC(C)=C=NN → CC(C)C#[N+][NH-]: 59.0 ± 0.4
- C/N=C(\C)C(=O)CSN → C/[NH+]=C(C)/C([O-])=C\SN: 39.1 ± 0.6
- CS/C=C/C=O → C=[S+][CH-]CC=O: 89.0 ± 2.0
- O=C/C=C/F → O/C=C\[C]F: 51.0 ± 0.3
- C=C([O-])c1ccc(F)cc1 → CC(=O)c1[c-]cc(F)cc1: 41.7 ± 0.7
- C=C=C1CCC(Cl)O1 → C=C[C-]1CCC(Cl)=[O+]1: 77.1 ± 0.6
- CS/C=N/C(C=O)=C(/O)S → CS/C=[NH+]/C(C=O)=C(/O)[S-]: 12.4 ± 0.7
- CC1=C(CN)OC=CN1 → C[C-]1[NH+]=CCO/C1=C/N: 85.1 ± 0.8
- C=CC1=CNC1C → C/C=C1/C=[NH+][C-]1C: 85.8 ± 0.5
- C/C=C1/C=CC(CN)N1S → CCC1=[N+]([S-])C(CN)C=C1: 25.4 ± 0.7
- CNNC#CN → C/N=[NH+]\[C-]=C\N: 47.8 ± 0.4